Calculated reactions, lowest barriers found (electronic energies, gas phase; products apart; from a machine-learned potential, ±2 kJ/mol)

product, barrier, reaction energy (kJ/mol)

Start: CCCC(S)(S)CC
CCCC(=S)CC.S	188	64  (loss of hydrogen sulfide)
CC/C=C(/S)CC.S	241	80  (loss of hydrogen sulfide)
C/C=C(/S)CCC.S	244	77  (loss of hydrogen sulfide)
CC.CCCC(=S)S	320	53  (loss of ethane)
CCC.CCC(=S)S	320	54
CCCC(C)(S)CS	374	-3